Calculated reactions, lowest barriers found (electronic energies, gas phase; products apart; ±0.6 kcal/mol)

Reactions of CCC(Br)CC(C)=O

| product | reaction energy (kcal/mol) | barrier (kcal/mol) | kind |
|---|---|---|---|
| Br.CC/C=C/C(C)=O | 19.6 | 50.5 | loss of hydrogen bromide |
| Br.C/C=C/CC(C)=O | 21.6 | 50.8 | loss of hydrogen bromide |
| CC(=O)CCC(C)Br | -2.0 | 66.2 |  |
| CCC(Br)/C=C(\C)O | 10.2 | 67.4 | [1,3] hydrogen shift |
| C=C(O)CC(Br)CC | 11.0 | 68.8 | [1,3] hydrogen shift |
| C[C@H]1[C@H](Br)C[C@@]1(C)O | 14.8 | 90.7 |  |